Calculated reaction path (electronic energies, gas phase; from a machine-learned potential, ±0.5 kcal/mol)

C[C@@](N)(Cl)[C@H](O)S → CC(=[NH2+])C(O)S.[Cl-] (dissociation)

Reactant (Å):
C -0.531 1.045 1.027
C -0.255 0.349 -0.285
N -1.461 -0.085 -0.886
Cl 0.638 1.559 -1.383
C 0.698 -0.851 -0.168
O 0.062 -1.795 0.654
S 2.317 -0.483 0.592
H 0.389 1.426 1.459
H -0.989 0.329 1.706
H -1.215 1.876 0.862
H -1.308 -0.513 -1.789
H -2.117 0.675 -0.989
H 0.876 -1.240 -1.173
H 0.663 -2.535 0.768
H 2.878 0.064 -0.491

Transition state (Å), 18.7 kcal/mol above it:
C -0.597 0.976 1.145
C -0.444 0.140 -0.060
N -1.231 0.284 -1.067
Cl 1.386 1.299 -2.002
C 0.536 -1.010 -0.084
O -0.120 -1.999 0.687
S 2.134 -0.593 0.649
H 0.237 1.679 1.145
H -0.511 0.355 2.034
H -1.537 1.521 1.140
H -0.964 -0.131 -1.950
H -1.875 1.059 -1.101
H 0.692 -1.317 -1.117
H 0.527 -2.682 0.886
H 2.415 0.239 -0.397

Product (Å), at 3.3 kcal/mol:
C -1.053 0.616 1.375
C -0.453 0.233 0.075
N -0.733 0.824 -1.024
Cl 1.082 0.121 -3.121
C 0.565 -0.868 0.031
O 0.288 -1.741 1.089
S 2.200 -0.075 0.233
H -0.254 0.799 2.091
H -1.639 -0.217 1.756
H -1.677 1.501 1.279
H -0.159 0.575 -1.938
H -1.356 1.620 -1.007
H 0.558 -1.342 -0.950
H 0.988 -2.399 1.112
H 2.291 0.173 -1.097

Bond lengths, start to saddle to product (Å; atoms in order): C2–Cl4 1.86, 2.91, 3.55


CCCNCCO → C=CNCCC.O (loss of water)

Reactant (Å):
C -0.207 -0.763 -2.349
C -1.353 -0.292 -1.464
C -0.882 0.401 -0.196
N -0.120 -0.509 0.650
C 0.288 0.077 1.922
C 1.517 0.945 1.709
O 2.527 0.214 1.048
H 0.435 0.074 -2.623
H -0.581 -1.215 -3.266
H 0.409 -1.498 -1.834
H -1.987 0.402 -2.017
H -1.989 -1.139 -1.193
H -0.238 1.239 -0.466
H -1.744 0.821 0.342
H -0.671 -1.339 0.819
H 0.552 -0.738 2.597
H -0.509 0.670 2.390
H 1.914 1.273 2.669
H 1.251 1.840 1.136
H 2.052 -0.350 0.425

Transition state (Å), 74.8 kcal/mol above it:
C -0.663 0.044 -2.636
C -1.686 0.156 -1.515
C -1.070 0.572 -0.189
N -0.153 -0.448 0.309
C 0.437 -0.121 1.579
C 1.750 0.416 1.563
O 2.558 -1.161 2.099
H -0.181 1.007 -2.810
H -1.131 -0.269 -3.567
H 0.113 -0.673 -2.379
H -2.456 0.882 -1.783
H -2.199 -0.800 -1.381
H -0.497 1.493 -0.322
H -1.865 0.795 0.538
H -0.647 -1.329 0.372
H 1.313 -1.145 2.056
H -0.222 0.242 2.370
H 2.089 1.054 2.367
H 2.276 0.504 0.623
H 2.897 -1.103 3.002

Product (Å), at 2.2 kcal/mol:
C -0.234 -1.003 -2.090
C -1.259 -0.117 -1.396
C -0.667 0.765 -0.310
N -0.180 -0.034 0.805
C 0.257 0.637 1.948
C 0.548 1.939 2.036
O 1.948 -2.087 0.558
H 0.557 -0.397 -2.533
H -0.699 -1.581 -2.887
H 0.236 -1.701 -1.400
H -1.744 0.530 -2.128
H -2.053 -0.730 -0.960
H 0.175 1.332 -0.714
H -1.410 1.493 0.037
H -0.806 -0.795 1.029
H 1.395 -1.294 0.569
H 0.407 -0.015 2.798
H 0.943 2.331 2.959
H 0.415 2.622 1.212
H 2.831 -1.781 0.764

Changing bonds at start, saddle and product (Å; atoms numbered as listed): C5–H16 1.09, 1.43, 2.63; C6–O7 1.41, 1.85, 4.51; O7–H16 2.69, 1.25, 0.97


COC(C)SCO → C=O.CC=S.CO

Reactant (Å):
C -1.134 -1.446 0.779
O -0.523 -0.711 -0.269
C 0.637 -0.005 0.161
C 1.848 -0.909 0.288
S 0.993 1.283 -1.045
C -0.599 2.140 -0.969
O -1.622 1.517 -1.695
H -1.425 -0.784 1.600
H -0.475 -2.225 1.165
H -2.022 -1.910 0.360
H 0.408 0.476 1.119
H 1.678 -1.682 1.035
H 2.055 -1.383 -0.669
H 2.716 -0.328 0.593
H -0.438 3.123 -1.404
H -0.858 2.256 0.087
H -1.613 0.591 -1.423

Transition state (Å), 42.8 kcal/mol above it:
C -1.296 -1.371 0.566
O -0.533 -0.795 -0.493
C 0.929 0.202 0.091
C 1.912 -0.899 0.335
S 1.256 1.358 -1.092
C -0.889 2.223 -0.888
O -1.674 1.309 -1.240
H -1.520 -0.631 1.336
H -0.725 -2.190 0.995
H -2.228 -1.756 0.160
H 0.389 0.546 0.972
H 1.480 -1.694 0.940
H 2.263 -1.304 -0.611
H 2.762 -0.483 0.874
H -0.711 3.074 -1.550
H -0.708 2.427 0.175
H -1.082 -0.013 -0.855

Product (Å), at 24.6 kcal/mol:
C -2.054 -1.074 1.700
O -1.101 -0.325 0.971
C 1.694 0.011 -0.782
C 2.622 -1.154 -0.761
S 1.897 1.338 -1.686
C -1.071 2.342 -0.848
O -1.899 1.477 -1.026
H -2.779 -0.429 2.200
H -1.516 -1.637 2.459
H -2.589 -1.779 1.061
H 0.825 -0.077 -0.131
H 2.060 -2.068 -0.965
H 3.426 -1.041 -1.482
H 3.040 -1.264 0.242
H -0.925 3.147 -1.578
H -0.442 2.358 0.051
H -1.565 0.175 0.286

Changing bonds at start, saddle and product (Å; atoms numbered as listed): O2–C3 1.42, 1.86, 3.32; S5–C6 1.81, 2.32, 3.24; O7–H17 0.96, 1.50, 1.88; O2–H17 2.05, 1.02, 0.97